Easiest reactions found, calculated (gas phase, electronic energies; products apart; from a machine-learned potential, ±0.8 kcal/mol)

S=C(NCCl)Nc1cccs1

| product | barrier (kcal/mol) | reaction energy (kcal/mol) |
|---|---|---|
| S/C(=N/c1cccs1)NCCl | 35.8 | 12.6 |
| Cl.c1csc(NC2=NCS2)c1 | 38.5 | 29.1 |
| [S-]C(=N\CCl)/[NH+]=C1\CC=CS1 | 43.3 | 32.6 |
| C=N.Cl.S=C=Nc1cccs1 | 43.4 | 39.3 |
| [S-]/C(=N\c1cccs1)[NH2+]CCl | 45.2 | 26.1 |
| [S-]/C(=N\CCl)[NH2+]c1cccs1 | 50.1 | 32.9 |